[R]C1C2CC12: calculated barriers against R (electronic energies, gas phase; lowest routes found; ±0.5 kcal/mol)

R = methoxymethyl: COC[C@H]1[C@H]2C[C@@H]12 → C=C/C=C/COC

barrier, kcal/mol
O=C(O)C[C@H]1[C@H]2C[C@@H]12 → C=C/C=C/CC(=O)O: 44
Cl[C@H]1[C@H]2C[C@@H]12 → C=C/C=C/Cl: 44
CN(C)[C@@H]1[C@@H]2C[C@@H]21 → C=C/C=C/N(C)C: 43
Br[C@H]1[C@H]2C[C@@H]12 → C=C/C=C/Br: 43
Fc1ccc([C@@H]2[C@@H]3C[C@@H]32)cc1 → C=C/C=C/c1ccc(F)cc1: 43
COC[C@H]1[C@H]2C[C@@H]12 → C=C/C=C/COC: 43
COC(=O)[C@@H]1[C@@H]2C[C@@H]21 → C=C/C=C/C(=O)OC: 41
CC(=O)O[C@@H]1[C@@H]2C[C@@H]21 → C=C/C=C/OC(C)=O: 44
O=C(O)[C@@H]1[C@@H]2C[C@@H]21 → C=C/C=C/C(=O)O: 40
CC(C)[C@@H]1[C@@H]2C[C@@H]21 → C=C/C=C/C(C)C: 43
C1CC1[C@@H]1[C@@H]2C[C@@H]21 → C=C/C=C/C1CC1: 42
C1[C@H]2C[C@@H]12 → C=CC=C: 43
CO[C@@H]1[C@@H]2C[C@@H]21 → C=C/C=C/OC: 38